Loss of methane, calculated (electronic energies, gas phase; products apart; closed-shell steps only; machine-learned potential)

(barrier, reaction energy; kJ/mol)
C[SiH2][C@]([SiH3])(C[C@H](C)O)[C@@H](N)Cl → C.C[C@H]1C[C@]([SiH3])([C@@H](N)Cl)[SiH2]O1: 202 ± 3, -75 ± 3
CCC(C)/C(=C\N)SC → C.CC/C=C(\C=N)SC: 301 ± 3, 74 ± 3
CO/C(=C/O)C(C)O → C.CO/C(C=O)=C/O: 311 ± 2, 20 ± 1
C/C=C/N(CC)C(C)O → C.C/C=C/N(C=O)CC: 317 ± 3, -23 ± 3
CC(N)C1CCOCC1 → C.N=CC1CCOCC1: 359 ± 9, 64 ± 3
COC(C)(C)PC → C.CO/C(C)=P\C: 393 ± 2, 70 ± 2
COCC(=O)C1=C(C)C1C → C.C=C1C=C1C(=O)COC: 404 ± 2, 132 ± 2
CC1=N[C@H](F)[C@H]([SiH3])CN1 → C.F[C@H]1N=C=NC[C@H]1[SiH3]: 416 ± 3, 239 ± 3
C=C(C)C(C)(C)N → C.C=C(C)C(C)=N: 419 ± 2, 42 ± 2
C=C(C)C(C)(C)N → C.C#CC(C)(C)N: 492 ± 2, 138 ± 2